Lowest calculated barriers found (gas phase, no zero-point energy; products apart)

**CCOCNCCl**

| product | reaction energy (kcal/mol) | barrier (kcal/mol) | kind |
|---|---|---|---|
| C=NCOCC.Cl | 18 ± 1 | 27 ± 1 | loss of hydrogen chloride |
| C=N.CCOCCl | 21 ± 1 | 65 ± 1 |  |
| C=C.OCNCCl | 18 ± 1 | 72 ± 1 | loss of ethylene |
| C=O.CCNCCl | 14 ± 1 | 76 ± 1 | loss of formaldehyde |
| CCOC.N=CCl | 18 ± 1 | 83 ± 1 |  |


**COC(=S)C1=C(Br)C(O)ON1**

| product | reaction energy (kcal/mol) | barrier (kcal/mol) | kind |
|---|---|---|---|
| COC(=S)C(=[NH+]/[O-])/C(Br)=C\O | 1 ± 1 | 32 ± 1 | ring opening |
| COC(=S)c1nocc1Br.O | -9 ± 1 | 53 ± 1 | loss of water |
| COC(=S)C(=[NH+]/[O-])/C(Br)=C/O | 3 ± 1 | 58 ± 2 | ring opening |
| COC(=S)/C(N)=C(\Br)C(=O)O | -58 ± 1 | 68 ± 1 |  |


**F[C@]12ON=C[C@H](O1)[C@@H]2Cl**

| product | reaction energy (kcal/mol) | barrier (kcal/mol) | kind |
|---|---|---|---|
| O=N/C=C\C(Cl)C(=O)F | -6 ± 1 | 32 ± 1 |  |


**CCC1(C=O)NCNO1**

| product | reaction energy (kcal/mol) | barrier (kcal/mol) | kind |
|---|---|---|---|
| CC/C(=C/O)NCN=O | 25 ± 1 | 39 ± 1 |  |
| CCC(=O)NCN.[C-]#[O+] | -52 ± 1 | 54 ± 2 | loss of carbon monoxide |
| C=NOC(N)(C=O)CC | 3 ± 1 | 65 ± 1 |  |
| C=NC(C=O)(CC)ON | 14 ± 1 | 66 ± 1 |  |
| CCC(=O)C=O.N=CN | -25 ± 1 | 67 ± 1 |  |


**C=C=C1O[C@H](C)C[C@@H]1C**

| product | reaction energy (kcal/mol) | barrier (kcal/mol) | kind |
|---|---|---|---|
| C=CCC(C)C(=O)C=C | -11 ± 1 | 54 ± 1 |  |
| C=CCC(C)OC#CC | 27 ± 1 | 59 ± 1 |  |
| C=C=C(O)C(C)CC=C | 13 ± 1 | 66 ± 1 |  |
| C=C=C=C(C)CC(C)O | 17 ± 1 | 90 ± 1 |  |
| C[C@@H]1C[C@@H]2CCC=C2O1 | -26 ± 1 | 104 ± 1 |  |


**C/C=N\OC(N)(F)OCC**

| product | reaction energy (kcal/mol) | barrier (kcal/mol) | kind |
|---|---|---|---|
| C/C=N\OC(=N)OCC.F | 10 ± 1 | 35 ± 1 | loss of hydrogen fluoride |
| C/C=[NH+]\[O-].CCOC(=N)F | 24 ± 1 | 37 ± 1 |  |
| C/C=N\OC(=N)F.CCO | 21 ± 1 | 60 ± 1 | loss of ethanol |


**[N-]=[N+]=CN**

| product | reaction energy (kcal/mol) | barrier (kcal/mol) | kind |
|---|---|---|---|
| N#N.[CH]N | -15 ± 1 | 12 ± 1 | dissociation |
| C1=N[N-][NH2+]1 | 55 ± 1 | 56 ± 1 | ring closure (ring of 4) |


**C=C(C)COCOC=O**

| product | reaction energy (kcal/mol) | barrier (kcal/mol) | kind |
|---|---|---|---|
| C=C(C)C.O=COC=O | -2 ± 1 | 46 ± 1 |  |
| C=C(C)COC.O=C=O | -15 ± 1 | 64 ± 1 | loss of carbon dioxide |
| C=C(C)COCO.[C-]#[O+] | 9 ± 1 | 69 ± 1 | loss of carbon monoxide |
| C[C@H]1C[C@H]1OCOC=O | 8 ± 1 | 78 ± 1 |  |
| C=C(CC=O)COCO | 9 ± 1 | 82 ± 1 |  |
| C=C(C)[C@H]1OCO[C@@H]1O | 1 ± 1 | 93 ± 1 |  |